Substituent effects on [R]N1C(=O)CC(=O)NC1=O, computed (gas phase, no zero-point energy; closed-shell steps only; lowest routes found; from a machine-learned potential, ±4 kJ/mol)

R = cyclobutyl: O=C1CC(=O)N(C2CCC2)C(=O)N1 → O=C=NC(=O)C/C(O)=N/C1CCC1

R,barrier / kJ/mol,reaction energy / kJ/mol
fluoro,314,59
trifluoromethyl,315,88
trifluoromethoxy,321,71
chloro,333,86
bromo,337,93
ethynyl,344,96
propynyl,353,101
2-thienyl,358,119
tert-butyl,379,136
cyclopropyl,392,147
silyl,395,152
H,402,143
cyclobutyl,406,155
dihydroxyboryl,424,154
aminomethyl,428,153